Computed barriers and reaction energies (gas phase, no zero-point energy; reactants and products apart; closed-shell steps only; from a machine-learned potential)

CCN(O)C=[C:1]=C[SH:2] → CCN(O)/C=[CH:1]\C=[S:2] ([1,3] hydrogen shift): broken S2–H3; formed C1–H3; activation energy 42.4 ± 0.6 kcal/mol   ΔE = -25.4 ± 0.6 kcal/mol

C[CH2:1][N:2](C=C=CS)[OH:3] → C/[CH:1]=[N:2]\C=C=CS.[OH2:3] (loss of water): broken C1–H4, N2–O3; formed O3–H4; activation energy 60.0 ± 0.6 kcal/mol   ΔE = -22.2 ± 0.6 kcal/mol

O=[C:2]=C(F)c1occc1[CH3:1] → O=[CH:2]/C(F)=c1/occc1=[CH2:1] ([1,5] hydrogen shift): broken C1–H3; formed C2–H3; activation energy 33.0 ± 0.8 kcal/mol   ΔE = -0.3 ± 0.7 kcal/mol

Cc1[cH:1]c[o:2][c:3]1C(F)=[C:4]=O → CC1=[C:3]=C(F)[C:4](=O)[CH:1]1C=[O:2] ([3,3] sigmatropic shift): broken O2–C3; formed C1–C4; activation energy 60.0 ± 0.7 kcal/mol   ΔE = 42.0 ± 0.7 kcal/mol

O=[C:3]=[C:2](F)c1occc1[CH3:1] → F/[CH:2]=c1\occc1=[CH2:1].[O+]#[C-:3] (loss of carbon monoxide): broken C1–H4, C2–C3; formed C2–H4; activation energy 63.8 ± 0.7 kcal/mol   ΔE = 3.7 ± 0.7 kcal/mol

Cc1c[cH:1]oc1C(F)=[C:2]=O → CC1=C[CH:1]2OC1=C(F)[C:2]2=O (ring closure (ring of 5)): formed C1–C2; activation energy 64.6 ± 0.7 kcal/mol   ΔE = 51.2 ± 0.7 kcal/mol

Cc1c(C(F)=C=O)[o:3][cH:2][cH:1]1 → CC(C(C(F)=C=O)=[O:3])=[C:1]=[CH2:2] (rearrangement): broken C1–H4, C2–O3; formed C2–H4; activation energy 91.8 ± 0.7 kcal/mol   ΔE = 22.5 ± 0.7 kcal/mol

N=NC(=N)/N=[C:2](\N=O)[CH3:1].NC(N)(N)C[OH:3] → N=NC(=N)/N=[C:2](\N=O)[O:3]CC(N)(N)N.[CH4:1] (exchange): broken C1–C2, O3–H4; formed C1–H4, C2–O3; activation energy 105.2 ± 2.3 kcal/mol   ΔE = 1.3 ± 2.3 kcal/mol

CC/C(=[CH:1]\C)[PH:2]C[SiH3] → CCC([CH2:1]C)=[P:2]C[SiH3] ([1,3] hydrogen shift): broken P2–H3; formed C1–H3; activation energy 57.9 ± 0.6 kcal/mol   ΔE = -0.9 ± 0.6 kcal/mol

CC/C(=[CH:1]\C)[PH:2][CH2:3][SiH3:4] → CCC([CH2:1]C)=[PH:2].[CH2:3]=[SiH2:4] (fragmentation): broken P2–C3, Si4–H5; formed C1–H5; activation energy 58.7 ± 0.6 kcal/mol   ΔE = 46.8 ± 0.6 kcal/mol

C/C=C(\CC)[PH:1][CH2:2][SiH3:3] → C/C=C(\CC)[P:1]=[CH2:2].[SiH4:3] (fragmentation): broken P1–H4, C2–Si3; formed Si3–H4; activation energy 66.7 ± 0.6 kcal/mol   ΔE = 30.2 ± 0.6 kcal/mol

[SiH3]CP/C(=C/[CH3:1])[CH2:2][CH3:3] → [CH4:3].[SiH3]CPC(C=[CH2:1])=[CH2:2] (loss of methane): broken C1–H4, C2–C3; formed C3–H4; activation energy 82.2 ± 2.1 kcal/mol   ΔE = 19.6 ± 0.6 kcal/mol